[1,3] hydrogen shift: 15 computed examples (gas phase, electronic energies; closed-shell steps only)

barrier, reaction energy in kJ/mol
N=CC(O)=S | N=CC(=O)S | 139 ± 1 | -2 ± 1
C/C=C1/CC1(N)S | C/C=C1/CC1([NH3+])[S-] | 139 ± 2 | 96 ± 2
CCC(=C=CS)C(C)N | CC/C(=C\C=S)C(C)N | 197 ± 3 | -70 ± 3
C=CC(N)S/C=C/C(N)=O | C=CC(N)S/C=C/C(=N)O | 199 ± 3 | 52 ± 3
C[C@@H]1O[C@H]1CC(=O)C(N)=O | C[C@@H]1O[C@H]1CC(=O)C(=N)O | 211 ± 3 | 55 ± 3
C=CC(S/C=C/S(C)=O)C1CC1 | C=CC(S/C=C/[S+]([CH2-])O)C1CC1 | 219 ± 4 | 123 ± 4
C#CC(C(=N)Cl)C(=N)OCC | C#C/C(C(=N)Cl)=C(\N)OCC | 225 ± 3 | 12 ± 3
C=CC(F)S/C=C/S | C=CC(F)SCC=S | 238 ± 2 | 0 ± 2
CP(C)(=O)[C@@H]1CCC[C@H](Cl)C1 | C=P(C)(O)C1CCCC(Cl)C1 | 239 ± 3 | 153 ± 3
CP(C)(=O)[C@@H]1CCC[C@H](Cl)C1 | CP(C)(O)=C1CCCC(Cl)C1 | 246 ± 3 | 153 ± 3
C=CC(S/C=C/O)c1ccc(N)cc1 | C=CC(SCC=O)c1ccc(N)cc1 | 248 ± 4 | -27 ± 4
[N-]=[N+]=NC(=O)[C@@H]1CCC[C@@H]([N+](=O)[O-])C1 | [N-]=[N+]=NC(=O)C1CCC/C(=[N+](/[O-])O)C1 | 286 ± 4 | 52 ± 4
CC[C@@H](N=O)[C@](C)(Cl)C(N)N | CC/C(=N\O)C(C)(Cl)C(N)N | 287 ± 3 | -83 ± 3
CC1(C(=O)CO)CCCC1 | CC1(/C(O)=C\O)CCCC1 | 295 ± 2 | 74 ± 2
CCC(O)(CO)C1=CN1 | CCC(O)(CO)C1=NC1 | 333 ± 9 | -151 ± 3